Computed reactions and barriers (electronic energies, gas phase; reactants and products apart; closed-shell steps only)

C/C=C/[N:2]=C=[CH2:1].C[N:3]1C[CH:4]1CO → C/C=C/[N:2]1[C][CH2:1][CH:4](CO)C[N:3]1C (two become one): broken N3–C4; formed C1–C4, N2–N3; ΔE = 0.15 ± 0.04 eV, activation energy 3.03 ± 0.09 eV

C=C(NC)C(N)(CN)[NH:1][OH:2] → C=C(NC)C(N)(CN)[NH2+:1][O-:2] ([1,2] hydrogen shift): broken O2–H3; formed N1–H3; ΔE = 0.56 ± 0.03 eV, activation energy 2.08 ± 0.03 eV

NC(=[S:1])[C@@:2]12C(=S)[O:5][C@@H:4]1[O:3]2 → [NH2+]=C1[S:1][C:2]1(C([S-])=[O:5])[CH:4]=[O:3] (rearrangement): broken C2–O3, C4–O5; formed S1–C2; ΔE = -0.23 ± 0.03 eV, activation energy 0.79 ± 0.03 eV

NC(=S)[C@@:1]12C(=[S:5])[O:4][C@@H:3]1[O:2]2 → NC(=S)[C:1]1([CH:3]=[O:2])C(=[O:4])[S:5]1 (rearrangement): broken C1–O2, C3–O4; formed C1–S5; ΔE = -1.50 ± 0.03 eV, activation energy 0.89 ± 0.03 eV

NC(=S)[C@:1]12O[C@H:2]1[O:3][C:4]2=S → NC(=S)[C:1](O[CH:2]=[O:3])=[C:4]=S (rearrangement): broken C1–C2, O3–C4; ΔE = -1.26 ± 0.03 eV, activation energy 1.10 ± 0.03 eV

NC(=S)[C@]12[O:1][C@H:2]1[O:3][C:4]2=S → NC(=S)C1([CH:2]=[O:3])[O:1][C:4]1=S (rearrangement): broken O1–C2, O3–C4; formed O1–C4; ΔE = -0.72 ± 0.03 eV, activation energy 1.15 ± 0.03 eV

S=C1O[C@@H]2O[C@]12C([NH2:1])=[S:2] → S=C1O[C@@H]2O[C@]12C(=[NH:1])[SH:2] ([1,3] hydrogen shift): broken N1–H3; formed S2–H3; ΔE = 0.53 ± 0.03 eV, activation energy 1.78 ± 0.03 eV

N#Cc1ccc(-c2ccnc([SH:2])[n:1]2)cc1 → N#Cc1ccc(-c2ccnc(=[S:2])[nH:1]2)cc1 (hydrogen shift): broken S2–H3; formed N1–H3; ΔE = 0.31 ± 0.05 eV, activation energy 1.42 ± 0.05 eV

C=C1/C(=C\C)CCO[C:1]1([OH:2])[F:3] → C=C1/C(=C\C)CCO[C:1]1=[O:2].[FH:3] (loss of hydrogen fluoride): broken C1–F3, O2–H4; formed F3–H4; ΔE = 0.12 ± 0.03 eV, activation energy 1.37 ± 0.03 eV

OC1(F)OCC/C(=C/[CH3:2])C1=[CH2:1] → OC1(F)OCCC(C=[CH2:2])=C1[CH3:1] ([1,5] hydrogen shift): broken C2–H3; formed C1–H3; ΔE = -0.17 ± 0.03 eV, activation energy 1.62 ± 0.03 eV

C=C1/C(=C\C)CC[O:1][C:2]1(F)[OH:3] → C=C(/C(=C\C)CC[OH:1])[C:2](F)=[O:3] (rearrangement): broken O1–C2, O3–H4; formed O1–H4; ΔE = 0.17 ± 0.03 eV, activation energy 2.04 ± 0.03 eV

C/C=C1/C[CH2:2][O:3][C:4](O)(F)C1=[CH2:1] → C/C=C(C[CH:2]=[O:3])\C([CH3:1])=[C:4](\O)F (rearrangement): broken C2–H5, O3–C4; formed C1–H5; ΔE = 0.60 ± 0.03 eV, activation energy 2.91 ± 0.03 eV

C/C=C1/C[CH2:2][O:3][C:4](O)(F)C1=[CH2:1] → C/C=C(C[CH:2]=[O:3])\C([CH3:1])=[C:4](/O)F (rearrangement): broken C2–H5, O3–C4; formed C1–H5; ΔE = 0.39 ± 0.03 eV, activation energy 2.91 ± 0.03 eV

C=C1/C(=C\C)[CH2:1][CH2:2][O:3]C1(O)F → C=C(/C(=C\C)[CH:1]=[CH2:2])C(O)(F)[OH:3] (rearrangement): broken C1–H4, C2–O3; formed O3–H4; ΔE = 0.39 ± 0.03 eV, activation energy 3.33 ± 0.03 eV

O/C(Cl)=C/C=C/[CH:2]([CH3:1])[Cl:3] → O/C(Cl)=C/C=C/[CH:2]=[CH2:1].[ClH:3] (loss of hydrogen chloride): broken C1–H4, C2–Cl3; formed Cl3–H4; ΔE = 0.70 ± 0.03 eV, activation energy 2.09 ± 0.03 eV

CC(Cl)/C=C/C=[C:1](/[OH:2])[Cl:3] → CC(Cl)/C=C/C=[C:1]=[O:2].[ClH:3] (loss of hydrogen chloride): broken C1–Cl3, O2–H4; formed Cl3–H4; ΔE = 0.47 ± 0.03 eV, activation energy 2.13 ± 0.03 eV

CC(Cl)/[CH:1]=C/C=C(\Cl)[OH:2] → CC(Cl)[CH2:1]/C=C/C(Cl)=[O:2] ([1,5] hydrogen shift): broken O2–H3; formed C1–H3; ΔE = -0.69 ± 0.03 eV, activation energy 3.36 ± 0.03 eV

COC1[CH:3]=N[CH2:4]1.N=C(O)S[CH:2]=[CH2:1] → CO[C@H]1[C@H:3]([CH2:1][CH2:2]SC(=N)O)N=[CH:4]1 (addition): broken C4–H5; formed C1–C3, C2–H5; ΔE = -1.19 ± 0.04 eV, activation energy 1.46 ± 0.04 eV

CO[CH:3]1C=[N:4]C1.N=C(O)S[CH:2]=[CH2:1] → CO[C:3]1=C[N:4]([CH2:1][CH2:2]SC(=N)O)C1 (addition): broken C3–H5; formed C1–N4, C2–H5; ΔE = -0.73 ± 0.04 eV, activation energy 1.79 ± 0.04 eV

CO[C:1](C)([OH:2])[S:3]N → CO[C:1](C)=[O:2].N[SH:3] (fragmentation): broken C1–S3, O2–H4; formed S3–H4; ΔE = -0.05 ± 0.02 eV, activation energy 1.83 ± 0.02 eV

C[O:1][C:2](C)(SN)[OH:3] → C[C:2](SN)=[O:3].C[OH:1] (loss of methanol): broken O1–C2, O3–H4; formed O1–H4; ΔE = 0.13 ± 0.02 eV, activation energy 1.87 ± 0.02 eV

C[O:1][C:2](C)(O)S[NH2:3] → C[C:2](O)=S=[NH:3].C[OH:1] (loss of methanol): broken O1–C2, N3–H4; formed O1–H4; ΔE = 1.36 ± 0.02 eV, activation energy 2.32 ± 0.02 eV

C[O:1][C:2](O)(SN)[CH3:3] → C[OH:1].NS[C:2](O)=[CH2:3] (loss of methanol): broken O1–C2, C3–H4; formed O1–H4; ΔE = 1.06 ± 0.02 eV, activation energy 2.73 ± 0.02 eV

CO[C:1](SN)([CH3:2])[OH:3] → CO[C:1](SN)=[O:3].[CH4:2] (loss of methane): broken C1–C2, O3–H4; formed C2–H4; ΔE = -0.31 ± 0.02 eV, activation energy 3.86 ± 0.02 eV